Calculated reactions, lowest barriers found (electronic energies, gas phase; products apart; ±3 kJ/mol)

Reactions of C[Si](C)(C)C(C#N)CN

| product | barrier (kJ/mol) | reaction energy (kJ/mol) | kind |
|---|---|---|---|
| C=N.C[Si](C)(C)C=C=N | 221 | 183 |  |
| C[Si](C)(C)N=C=CCN | 224 | 45 | [1,3] shift of a group |
| C=C(C#N)[Si](C)(C)C.N | 224 | 59 | loss of ammonia |
| C[SiH](C)C.N#C/C=C/N | 329 | 109 |  |
| C[Si](C)(C)C(=C=N)CN | 370 | 92 |  |
| C[Si](C)(C)C1CNC1=N | 384 | 66 |  |

Reactions of N#CC(COc1ccccc1)C(=O)O

| product | barrier (kJ/mol) | reaction energy (kJ/mol) | kind |
|---|---|---|---|
| N=C=CCOc1ccccc1.O=C=O | 196 | 68 | loss of carbon dioxide |
| N#C[C@@H]1CO[C@@H]2C=CC=C[C@H]2OC1=O | 315 | 138 |  |